Calculated reactions (electronic energies, gas phase; reactants and products apart)

reactant: CC[N:1]=C=N.[O-][N+]#[CH:2]
product: CC[N:1](C#[NH+])/[CH:2]=N\[O-]
bonds: formed N1–C2
barrier: 109 ± 2 kJ/mol
reaction energy: +92 ± 2 kJ/mol

reactant: CCN=[C:1]=N.[O-][N+]#[CH:2]
product: CC/N=[C:1](/[NH-])[CH:2]=[N+]=O
bonds: formed C1–C2
barrier: 140 ± 9 kJ/mol
reaction energy: +80 ± 9 kJ/mol

reactant: CC[C:3](CN)([O:2]C=[CH2:1])[NH:4]C
product: C([CH3:1])=[O:2].CC/[C:3](CN)=[N:4]/C
bonds: broken O2–C3, N4–H5; formed C1–H5
barrier: 127 ± 3 kJ/mol
reaction energy: +29 ± 3 kJ/mol

reactant: CCC(C[NH2:3])(NC)O[CH:2]=[CH2:1]
product: CC[C@@]1(NC)C[NH:3][C@@H:2]([CH3:1])O1
bonds: broken N3–H4; formed C1–H4, C2–N3
barrier: 235 ± 3 kJ/mol
reaction energy: -77 ± 3 kJ/mol

reactant: C=CO[C:1](CN)([CH2:2]C)[NH:3]C
product: C=CO/[C:1](CN)=[N:3]/C.C[CH3:2]
bonds: broken C1–C2, N3–H4; formed C2–H4
barrier: 433 ± 3 kJ/mol
reaction energy: +59 ± 3 kJ/mol

reactant: NC#[C:1]CN[SH:2]
product: N[C][CH:1]1CN[S:2]1
bonds: broken S2–H3; formed C1–S2, C1–H3
barrier: 183 ± 2 kJ/mol
reaction energy: +61 ± 2 kJ/mol

reactant: S[NH:3][CH2:2]C#C[NH2:1]
product: C(=C=[CH2:2])=[NH:1].S[NH2:3]
bonds: broken N1–H4, C2–N3; formed N3–H4
barrier: 243 ± 2 kJ/mol
reaction energy: +91 ± 2 kJ/mol

reactant: NC#[C:1][CH2:2][NH:3]S
product: NC#[CH:1].S[N:3]=[CH2:2]
bonds: broken C1–C2, N3–H4; formed C1–H4
barrier: 355 ± 2 kJ/mol
reaction energy: +92 ± 2 kJ/mol

reactant: C=C(C)C/[C:1](O[BH2-:3][CH3:2])=[O+]\C(C)=O
product: C=C(C)C[C:1](OC(C)=O)(O[BH2:3])[CH3:2]
bonds: broken C2–B3; formed C1–C2
barrier: 121 ± 4 kJ/mol
reaction energy: -121 ± 4 kJ/mol